Calculated reactions, lowest barriers found (gas phase, electronic energies; reactants and products apart; ±0.8 kcal/mol)

From C=NCC(=N)F.N#CC1SC1=O
- C=NCC(=N)F.N#CC(S)=C=O: Ea = 30.8 kcal/mol, reaction energy -1.9 kcal/mol
- C=NCC(N)(F)OC1=C(C#N)S1: Ea = 31.5 kcal/mol, reaction energy +18.1 kcal/mol  (addition)
- N=C(F)/C=N/CC(=N)C1SC1=O: Ea = 32.8 kcal/mol, reaction energy -15.9 kcal/mol  (addition)
- N=C(F)/C=N/C/N=C/C1SC1=O: Ea = 35.6 kcal/mol, reaction energy -9.3 kcal/mol  (addition)